Calculated reaction energies (gas phase, no zero-point energy; products apart; machine-learned potential, ±4 kJ/mol)

C#C[C@H:3](C=[CH2:4])[CH2:2][C@@H:1](C=C)C(F)F → C#C/[CH:3]=C/[CH3:4].C=C[C:1](C(F)F)=[CH2:2] (fragmentation): broken C1–H5, C2–C3; formed C4–H5; reaction energy 74 kJ/mol

C=C[C@H](C[C@@H:1](C=[CH2:2])[C:3]#[CH:4])C(F)F → C=CC(C[C:1]1=C[CH2:2][CH:4]=[CH:3]1)C(F)F (rearrangement): broken C1–H5; formed C2–C4, C3–H5; reaction energy -151 kJ/mol

C#C[C@H](C=C)C[C@@H:1](C=C)[CH:2](F)[F:3] → C#CC(C=C)C/[C:1](C=C)=[CH:2]\F.[FH:3] (loss of hydrogen fluoride): broken C1–H4, C2–F3; formed F3–H4; reaction energy 68 kJ/mol

C#C[C@@H](C[C@H](C(F)F)[CH:1]=C)[CH:2]=[CH2:3] → C#C[C@H]1C[C@H](C(F)F)[C:1](=C)[CH2:3][CH2:2]1 (rearrangement): broken C1–H4; formed C1–C3, C2–H4; reaction energy -104 kJ/mol

C=C[C@@H](CO)C[C@@H:2](C=[CH2:1])[O:3][CH3:4] → C=CC(CO)C/[CH:2]=C/[CH3:1].[O:3]=[CH2:4] (loss of formaldehyde): broken C2–O3, C4–H5; formed C1–H5; reaction energy 48 kJ/mol

C=C[C@H](C[C@H](C[OH:3])[CH:1]=[CH2:2])OC → C=C[C@H](C[C@@H]1C[O:3][CH2:2][CH2:1]1)OC (rearrangement): broken O3–H4; formed C1–H4, C2–O3; reaction energy -29 kJ/mol

C=[CH:3][C@@H](CO)C[C@H](OC)[CH:2]=[CH2:1] → C=[C:3]1[C@@H](CO)C[C@H](OC)[CH2:2][CH2:1]1 (rearrangement): broken C3–H4; formed C1–C3, C2–H4; reaction energy -87 kJ/mol